Calculated reaction energies (electronic energies, gas phase; reactants and products apart; closed-shell steps only; ±0.03 eV)

{"reactant": "CNCCC(C)(C)NCS", "reactions_ev": [{"product": "CNCCC(C)(C)[NH2+]C[S-]", "reaction_energy": 0.5, "type": "[1,3] hydrogen shift"}, {"product": "C.CNCC/C(C)=N/CS", "reaction_energy": 0.48, "type": "loss of methane"}, {"product": "CC(C)=NCS.CCNC", "reaction_energy": 0.56}, {"product": "C.CNC/C=C(\\C)NCS", "reaction_energy": 0.63, "type": "loss of methane"}, {"product": "C=C(C)NCS.CCNC", "reaction_energy": 0.63}]}

{"reactant": "C=C[C@]1(F)SCC[C@H]1O", "reactions_ev": [{"product": "C/C=C(\\F)SCCC=O", "reaction_energy": 0.47}, {"product": "C/C=C(/F)SCCC=O", "reaction_energy": 0.49}, {"product": "C=C[C@@H](O)[C@@](F)(S)C=C", "reaction_energy": 0.9}, {"product": "C[C@H]1O[C@@H]2CCS[C@@]12F", "reaction_energy": 1.42}, {"product": "F[C@]12CCO[C@@H]1CCS2", "reaction_energy": 0.01}, {"product": "C=CC(F)(C=O)SCC", "reaction_energy": 0.64}]}

{"reactant": "COC1=C(Cl)[C@](C)(N)O[C@@H]1N", "reactions_ev": [{"product": "CO/C(C=N)=C(\\Cl)C(C)(N)O", "reaction_energy": 0.59}, {"product": "COC(C(N)=O)/C(Cl)=C(/C)N", "reaction_energy": -0.64}, {"product": "C=[O+][C-]1[C@@H](N)O[C@@](C)(N)[C@H]1Cl", "reaction_energy": 1.9, "type": "[1,4] hydrogen shift"}, {"product": "CO[C@]12N[C@H]1O[C@@](C)(N)[C@@H]2Cl", "reaction_energy": 0.56}]}

{"reactant": "COC(C)[B-]1(C)C[SH+]1", "reactions_ev": [{"product": "C=[S+][BH-](C)C(C)OC", "reaction_energy": 1.16}]}

{"reactant": "CC(=O)C(C)(N)N", "reactions_ev": [{"product": "CC(=N)C(C)=O.N", "reaction_energy": 0.49, "type": "loss of ammonia"}, {"product": "[CH2-]C(N)([NH3+])C(C)=O", "reaction_energy": 2.54, "type": "[1,3] hydrogen shift"}, {"product": "C=C(O)C(C)(N)N", "reaction_energy": 0.48, "type": "[1,3] hydrogen shift"}, {"product": "C=CO.CC(=N)N", "reaction_energy": 1.0}]}

{"reactant": "CC(F)C(O)=S.OC/C=C(/F)Br", "reactions_ev": [{"product": "C[C@H](F)C(=O)S[C@@](F)(Br)CCO", "reaction_energy": -1.15, "type": "addition"}, {"product": "C[C@H](F)C(=O)S[C@@H](CO)[C@@H](F)Br", "reaction_energy": -1.31, "type": "addition"}, {"product": "C/C(F)=C(/O)SC(F)(Br)CCO", "reaction_energy": -0.57, "type": "addition"}, {"product": "C[C@H](F)C(=O)S[C@H](CO)[C@H](F)Br", "reaction_energy": -1.38, "type": "addition"}, {"product": "C[C@H](F)[C@](O)(S)[C@@](F)(Br)/C=C/O", "reaction_energy": -0.61, "type": "addition"}, {"product": "C[C@H](F)C(=S)O[C@](F)(Br)CCO", "reaction_energy": -0.74, "type": "addition"}]}